Computed activation energies (gas phase, electronic energies; closed-shell steps only; machine-learned potential, ±3 kJ/mol)

# CSC1=C(C)C(ON)CO1
  CSC1OCC=C1C.N=O   barrier 205 kJ/mol
  CSC(=O)/C(C)=C(\C)ON   barrier 266 kJ/mol